Calculated barriers (gas phase, electronic energies; closed-shell steps only; machine-learned potential)

CC1=NC(=[NH:1])CO[CH2:2]1 → CC1=[CH:2]OCC([NH2:1])=N1 ([1,5] hydrogen shift): broken C2–H3; formed N1–H3; Ea = 67.9 ± 0.6 kcal/mol

N=C1COCC([CH3:1])=[N:2]1 → N=C1COCC(=[CH2:1])[NH:2]1 ([1,3] hydrogen shift): broken C1–H3; formed N2–H3; Ea = 68.1 ± 0.6 kcal/mol

C1OCC(=[NH:2])N=C1[CH3:1] → C1OCC(=[CH2:1])N=C1[NH2:2] ([1,5] hydrogen shift): broken C1–H3; formed N2–H3; Ea = 88.1 ± 0.6 kcal/mol

N=C1COC[C:2]([CH3:1])=[N:3]1 → N=C1COC[CH:2]2[CH2:1][N:3]12 (rearrangement): broken C1–H4; formed C1–N3, C2–H4; Ea = 104.6 ± 2.1 kcal/mol

CC1=N[C:1](=[NH:2])[CH2:3]OC1 → C/C(CO[CH3:3])=N/[C:1]#[N:2] (rearrangement): broken C1–C3, N2–H4; formed C3–H4; Ea = 105.0 ± 0.6 kcal/mol


C/C=N/[C@]1(F)[C@H](O)[C@@H:2]([OH:3])[NH:1]1 → C/C=N/[C@](F)([C@H](O)[CH:2]=[O:3])[NH2:1] (rearrangement): broken N1–C2, O3–H4; formed N1–H4; Ea = 45.4 ± 0.7 kcal/mol